Easiest reactions found, calculated (electronic energies, gas phase; products apart; closed-shell steps only; machine-learned potential, ±0.7 kcal/mol)

CCC(CC)N(CC)NC
1. C=N.CCNC(CC)CC; barrier 65.4 kcal/mol, ΔE -3.5 kcal/mol